Computed activation energies (gas phase, no zero-point energy; ±2 kJ/mol)

reaction, barrier (kJ/mol)
[C-]#[N+]CSC -> CSCC#N | 155
[C-]#[N+]CSC -> C#[N+][CH2-].C=S | 243
[C-]#[N+]CSC -> CSC1C=N1 | 250
[C-]#[N+]CSC -> C=N[C]SC | 273
[C-]#[N+]CSC -> C=S.CC#N | 331
[C-]#[N+]CSC -> [C]1CSCN1 | 410
[C-]#[N+]Cc1ccco1 -> N#CCc1ccco1 | 162
[C-]#[N+]Cc1ccco1 -> C=C1C=CC(C#N)O1 | 218
[C-]#[N+]Cc1ccco1 -> C1=NC1c1ccco1 | 242
[C-]#[N+]Cc1ccco1 -> C1=NCc2occc21 | 302
[C-]#[N+]Cc1ccco1 -> c1coc(C2=NC2)c1 | 360